Easiest reactions found, calculated (electronic energies, gas phase; relative to separate molecules; closed-shell steps only; machine-learned potential)

product, reaction energy, barrier (kJ/mol)

Start: CBC(C)(C#CC)CC
CBC1=C(C)CCC1C	-145 ± 3	295 ± 3

Start: CN=C=C(S)/C(F)=N/C
C/N=C(\F)C([S-])=C=[NH+]C	+89 ± 3	188 ± 3
CN/C(F)=C(/S)C1=NC1	+57 ± 3	215 ± 3
C/N=C(\F)C(=S)/C=N/C	-15 ± 3	234 ± 9

Start: Brc1ccco1.CS
CSC1(Br)C=CCO1	-42 ± 2	156 ± 2
CS[C@@H]1C=C[C@@H](Br)O1	-48 ± 2	160 ± 3
CSC1C=C(Br)OC1	-33 ± 2	186 ± 3
CSC1CC=C(Br)O1	-35 ± 2	212 ± 2
CSC1(Br)CC=CO1	-46 ± 2	218 ± 2